Loss of water, calculated barrier and reaction energy (gas phase, electronic energies; products apart, ions in contact; closed-shell steps only)

barrier, reaction energy in kcal/mol
- ONC=C=C=CBr → N=C=C=C=CBr.O: 69.5 ± 0.5, -20.1 ± 0.5
- CO/C=C/CN(O)C(C)=N → CO/C=C/C=N/C(C)=N.O: 65.3 ± 0.7, -27.3 ± 0.7
- CCC(Cl)/C(C)=N/CO → C=N/C(C)=C(\Cl)CC.O: 76.8 ± 0.6, 17.3 ± 0.7
- CO[C@H](C)[C@](N)(O)[SiH3] → COC(C)C(=N)[SiH3].O: 55.4 ± 0.6, 11.3 ± 0.6
- C=C[C@H](CC)[C@@H](O)CO → C=C/C(=C\CO)CC.O: 73.7 ± 0.4, 10.6 ± 0.4
- O=C1NC=CC1O → O.O=C1C=CC=N1: 72.3 ± 0.5, 20.5 ± 0.5
- C[C@](O)(CS)[C@H](O)Br → C/C(=C\S)C(O)Br.O: 70.7 ± 0.6, 14.0 ± 0.6
- CCC(CN)C(=N)O → CCC1CNC1=N.O: 67.8 ± 0.6, 22.7 ± 0.6
- C=C=C=CC(N)O → C=C=C=C=CN.O: 64.5 ± 0.5, 21.8 ± 0.5
- CC1(O)CCSC1=N → CC1=CCSC1=N.O: 71.4 ± 0.6, 9.9 ± 0.6
- CC(F)C(C)(C)C(O)=S → CC1(C)C(=S)CC1F.O: 94.7 ± 0.6, 28.7 ± 0.6
- CCC1(O)CPO1 → CCC12C=[PH]1O2.O: 69.7 ± 0.5, 22.0 ± 0.5
- O/N=C/[C@@]12CO[C@@H](C1)OC2 → N#C[C@@]12CO[C@@H](C1)OC2.O: 61.5 ± 0.7, -30.1 ± 0.7
- C/N=C1/CN(O)C1Cl → C/N=C1/CN=C1Cl.O: 59.8 ± 0.6, -21.7 ± 0.6
- CCCSC(C)(O)CC → C/C=C(/C)SCCC.O: 74.8 ± 0.6, 12.9 ± 0.6
- CCN(O)C(C)CS → C/C=N/C(C)CS.O: 60.2 ± 0.6, -28.4 ± 0.6
- CC(=N)[C@@H]1C[C@H](O)[C@H](O)C1 → CC(=N)[C@H]1C=C[C@@H](O)C1.O: 77.4 ± 0.7, 19.4 ± 0.7
- CCC1=C(F)COC1(N)O → CCC1=C(F)COC1=N.O: 44.7 ± 0.7, 4.2 ± 0.7
- C=CO/C(CO)=C(\C)Cl → C=COC(=C)C(=C)Cl.O: 82.0 ± 0.6, 9.5 ± 0.6
- C=NCB(C)C(C)O → C=CB(C)CN=C.O: 67.7 ± 0.6, 10.2 ± 0.6
- C/C(=C(\[O-])O)c1ccc(Cl)cc1 → CC(=C=O)c1[c-]cc(Cl)cc1.O: 58.1 ± 0.8, 52.6 ± 0.8